Computed reactions and their energies (gas phase, electronic energies; reactants and products apart; closed-shell steps only; ±0.7 kcal/mol)

Start: O=C1NC2=C1C2
→ N=C1CC1=C=O: energy change -51.5 kcal/mol  (ring opening)

Start: C=C1CNOC(C)C1
→ C=C(C=N)CC(C)O: energy change -31.1 kcal/mol
→ C=C1CC(C)[NH+]([O-])C1: energy change 15.0 kcal/mol  ([1,2] shift of a group)
→ C=CCC(=C)CNO: energy change 16.4 kcal/mol
→ C=C1C[C@@H](C)O[C@H]1N: energy change -36.1 kcal/mol
→ C=C(/C=C/C)CNO: energy change 11.2 kcal/mol
→ C[C@@H]1C[C@@]2(C)CN2O1: energy change 9.8 kcal/mol

Start: CC1=C(N)NCCC1=O
→ CC1=C([O-])CC[NH2+]C1=N: energy change 31.9 kcal/mol  ([1,3] hydrogen shift)
→ CC1=C([O-])CCN=C1[NH3+]: energy change 40.9 kcal/mol  ([1,3] hydrogen shift)
→ CC1=C(N)[NH2+]CC=C1[O-]: energy change 58.4 kcal/mol  (hydrogen shift)
→ C=C.CC(=C=O)C(=N)N: energy change 45.1 kcal/mol  (retro-[4+2] cycloaddition)
→ C=N/C(N)=C(/C)C(=C)O: energy change 35.5 kcal/mol
→ CC1C([O-])=CC[NH+]=C1N: energy change 37.4 kcal/mol  (hydrogen shift)
→ C=CC(=O)C(C)C(=N)N: energy change 17.3 kcal/mol
→ CC1=C(N)N2CCC12O: energy change 51.1 kcal/mol

Start: CC1BOSC1.CCOC#CBr
→ CCO[C][C@@H](Br)B1OSC[C@@H]1C: energy change -28.6 kcal/mol  (addition)
→ CC.CC1CSOB1OC#CBr: energy change -43.9 kcal/mol
→ CCO[C][C@@]1(Br)C[C@@H](C)BOS1: energy change -16.0 kcal/mol

Start: C[C@@]1(CCl)C=C(CS)[C@@H]1N
→ C/C(=C/C(=C/N)CS)CCl: energy change -11.2 kcal/mol  (ring opening)
→ C/C(=C\C(=C/N)CS)CCl: energy change -10.2 kcal/mol  (ring opening)
→ C[C@@]1(CCl)C[C@@]2(CS2)[C@@H]1N: energy change -7.1 kcal/mol
→ CC(C=N)(/C=C/CS)CCl: energy change -5.4 kcal/mol
→ C[C@@]1(CCl)C[C@]2(CS)N[C@H]12: energy change 8.8 kcal/mol
→ CC(/C=C(\C=N)CS)CCl: energy change -9.3 kcal/mol

Start: C=CON(C)O.O=C(CO)NO
→ CC=O.CN=O.OC/C(O)=N/O: energy change -12.7 kcal/mol  (loss of acetaldehyde)
→ CC(O/C(CO)=N\O)ON(C)O: energy change -12.7 kcal/mol  (addition)
→ CN(O)OCCO/C(CO)=N\O: energy change -2.8 kcal/mol  (addition)

Start: C/C=N/C1CC(O)=C(Br)S1
→ C[C@@H]1N=CC[C@]1(O)C(=S)Br: energy change -1.7 kcal/mol  ([3,3] sigmatropic shift)
→ C=CNC1CC(O)=C(Br)S1: energy change 4.3 kcal/mol  ([1,3] hydrogen shift)
→ CC/N=C\C=C(\O)C(=S)Br: energy change 17.1 kcal/mol
→ C/C=N\[C]S/C(Br)=C(\C)O: energy change 32.7 kcal/mol
→ C/C=N/C(C)SC(Br)=C=O: energy change 12.6 kcal/mol